[3,3] sigmatropic shift, calculated reaction energy (gas phase, no zero-point energy; closed-shell steps only; machine-learned potential)

(reaction energy; kcal/mol)
C/C(=C\O)N(C)OC=O | C/N=C(/C)C(O)OC=O | -40.5 ± 0.6
C#CC(Br)(CPC)N=C=C | CPCC(Br)=C=CCC#N | -35.5 ± 0.7
C/C(=C\O)N(C)OC=O | C/N=C(\C)C(O)OC=O | -45.7 ± 0.6
CC#CCC(O)C=O | C=C=C(C)O/C=C\O | +18.9 ± 0.3
Cc1ccc(CC(C=O)C=O)cc1 | C=C1C=CC(C)=CC1O/C=C/C=O | +40.4 ± 0.5
O=CC([SiH3])Cc1ccncc1 | C=C1C=CN=CC1O/C=C\[SiH3] | +47.8 ± 0.8